Computed reactions, easiest found (electronic energies, gas phase; reactants and products apart; ±0.4 kcal/mol)

BO.CC(=O)S

| product | barrier (kcal/mol) | reaction energy (kcal/mol) | kind |
|---|---|---|---|
| CC(S)OBO | 17.8 | -44.0 | addition |
| CC(=O)SBO.[H][H] | 28.9 | -16.9 |  |
| O=C(S)CBO.[H][H] | 46.1 | -1.6 |  |